Calculated reactions, lowest barriers found (gas phase, no zero-point energy; relative to separate molecules; products apart, ions in contact; closed-shell steps only)

Reactant: CC1=CCC(=O)C1(C)F
Product: CC1=C(C)C(=O)C=C1.F
Reaction energy: +11.9 ± 0.6 kcal/mol
Barrier: 53.9 ± 0.6 kcal/mol

Reactant: CC1=CCC(=O)C1(C)F
Product: C/C(F)=C(C)\C=C/C=O
Reaction energy: +19.6 ± 0.6 kcal/mol
Barrier: 67.9 ± 0.6 kcal/mol

Reactant: CC1=CCC(=O)C1(C)F
Product: C/C(F)=C(C)/C=C\C=O
Reaction energy: +20.7 ± 0.6 kcal/mol
Barrier: 72.5 ± 2.1 kcal/mol

Reactant: CC1=CCC(=O)C1(C)F
Product: C[C@@]1(F)C(=O)[C@H]2C[C@]21C
Reaction energy: +27.4 ± 0.6 kcal/mol
Barrier: 73.3 ± 2.1 kcal/mol

Reactant: CC1=CCC(=O)C1(C)F
Product: CC1=CC=C(O)C1(C)F
Reaction energy: +11.8 ± 0.6 kcal/mol
Barrier: 76.7 ± 0.6 kcal/mol

Reactant: CC1=CCC(=O)C1(C)F
Product: C=C1[C@@H]2C[C@]2(O)[C@@]1(C)F
Reaction energy: +44.1 ± 0.6 kcal/mol
Barrier: 81.4 ± 0.7 kcal/mol

Reactant: CC1=CCC(=O)C1(C)F
Product: C.CC1=C(F)C(=O)C=C1
Reaction energy: +27.5 ± 0.6 kcal/mol
Barrier: 81.5 ± 2.1 kcal/mol

Reactant: CC1=CCC(=O)C1(C)F
Product: C[C@@]12CCC(=O)[C@]1(F)C2
Reaction energy: +11.2 ± 0.6 kcal/mol
Barrier: 91.0 ± 2.1 kcal/mol

Reactant: CC1CC(=S)CC12CCC2
Product: C=CC1(CC(=C)S)CCC1
Reaction energy: +23.5 ± 0.7 kcal/mol
Barrier: 59.7 ± 0.8 kcal/mol

Reactant: CC1CC(=S)CC12CCC2
Product: CCCC1=CC(=S)CC1C
Reaction energy: -13.9 ± 0.7 kcal/mol
Barrier: 77.2 ± 0.7 kcal/mol

Reactant: CC1CC(=S)CC12CCC2
Product: C=CCC(=S)CC1CCC1
Reaction energy: +21.0 ± 0.7 kcal/mol
Barrier: 107.6 ± 0.8 kcal/mol

Reactant: CO/C(=C\C(C)N)CCl
Product: C.C/C(N)=C\C(=O)CCl
Reaction energy: -15.7 ± 0.6 kcal/mol
Barrier: 63.0 ± 0.6 kcal/mol

Reactant: CO/C(=C\C(C)N)CCl
Product: C=C(CCl)OC.CC=N
Reaction energy: +14.6 ± 0.6 kcal/mol
Barrier: 99.8 ± 0.6 kcal/mol

Reactant: C/N=C/CN=O.C=C(C)C=C=O
Product: C=C(C)/C=C/[O-].C=[N+]=CCN=O
Reaction energy: +39.3 ± 2.2 kcal/mol
Barrier: 57.3 ± 2.2 kcal/mol